Isomers by computed energy, kcal/mol (gas phase, no zero-point energy; best shapes found; ±0.6 kcal/mol)

C[C@@H]1C(=O)[C@@H](N)[C@@](C)(Cl)C1=O < CC[C@@]1(O)C(=O)C(=N)[C@]1(C)Cl < C/C=C(\O)C(C)(Cl)C(N)=C=O < C/C(Cl)=C(\O)C(C)OC#CN
0, 30, 35, 74

C[C@@H]1CC2=CSC=C[C@H]2O1 < CC(O)CC1=CSC=C=C1 ≈ C#C/C=C(\C=S)CC(C)O < C[C@@H]1C[C@H]2C=C=CS[C@@H]2O1 < CC(O)CC1=CC#CSC1
0, 39, 39, 43, 61

N=C1COP(CO)C1 < NC1(C=O)CPCO1 < CC1(C=O)NP1CO < N/C(C=O)=C/PCO < N=C(C=O)CPCO
0, 8, 15, 16, 17

C=N/C(C#CCl)=C\N < C=N/C(C#CCl)=C/N < N=CCN=C=C=CCl < NC1C=NC1=C=CCl < NC1CN=C1C#CCl < ClC#C[C@@]12NC[C@@H]1N2 < NC12CN1C2=C=CCl
0, 1, 9, 12, 14, 34, 35

C/N=C1\SC(Cl)CC1=N < C/N=C(/C#N)SC(C)Cl < C/N=C1/[C]NC(C)(Cl)S1
0, 11, 38

CC1CCC2(CC2)C1 < C=C(C)CC/C=C/C < C=C(C)C/C=C\CC < C=C(C)CCC1CC1 < C[C@@H]1C[C@@H]1CC1CC1
0, 7, 8, 15, 23

CC(C)=O < CCC=O < C=CCO < CC1CO1
0, 7, 21, 29

[O-]c1oc[nH+]c1Br < O=C=C(Br)NC=O < O=C=C(Br)/N=C/O
0, 1, 7

N=CN1N/C(=N\[SiH3])C1=S < [SiH3]N1NC=NN=C1C=S < [SiH3]N1NC=NNC1=C=S < [SiH3]N1NC=NN=C1[C]S
0, 10, 25, 56

C1CC2=C(CN1)COCNS2 < C=NSC1=C(CO)CNCC1 < C=NCC/C(=C/CO)SN=C
0, 11, 28